Computed reactions, easiest found (gas phase, no zero-point energy; products apart; ±2 kJ/mol)

C=C(O)/C(C)=C(\O)F

| product | barrier (kJ/mol) | reaction energy (kJ/mol) |
|---|---|---|
| C/C(O)=C(/C)C(=O)F | 73 | -88 |
| C=C=C(C)C(=O)F.O | 152 | +45 |
| CC1=C(O)CC1(O)F | 208 | +29 |
| C=C(O)C(C)C(=O)F | 210 | -60 |
| C=C(O)C(C)=C=O.F | 228 | +52 |
| CC(=O)/C(C)=C(\O)F | 249 | -81 |